Calculated relative energies of isomers, kcal/mol (gas phase, no zero-point energy; best shapes found; machine-learned potential, ±0.6 kcal/mol)

| isomer | energy |
|---|---|
| C[C@@]1(N)CCC[C@@H](NN)O1 | 0 |
| CCCC(C)(N)O/C=N/N | 10 |
| CC(=N)CCCC(O)NN | 13 |
| C=C(N)CCCC(O)NN | 16 |
| C=CCC(NN)O[C-](C)[NH3+] | 85 |

| isomer | energy |
|---|---|
| CC(C)CC(=O)NO | 0 |
| CC(C)/C=C(\O)NO | 25 |
| CC(C)/C=C(\[O-])[NH2+]O | 37 |

| isomer | energy |
|---|---|
| CCC(=S)NCF | 0 |
| CC/C(S)=N/CF | 9 |
| C/C=C(/S)NCF | 14 |
| C/C=C(/[S-])[NH2+]CF | 39 |

| isomer | energy |
|---|---|
| CCC(=O)CO/N=C(\C)CO | 0 |
| CC[C@@]1(C)OC[C@](C)(N=O)O1 | 5 |
| C=C(CC)OC(C)(CO)N=O | 26 |

| isomer | energy |
|---|---|
| C/C=C(\C(=N)N)C(C)O | 0 |
| C=CC(=C(N)N)C(C)O | 6 |
| C=C/C(=C(\[NH-])[NH3+])C(C)O | 43 |

| isomer | energy |
|---|---|
| C=C=C=C/C=C(/C)N=C | 0 |
| C=C=C=C/C=C(\C)N=C | 0 |
| C=C=C=CC1CN=C1C | 5 |
| CC#C[C@@H]1[C@@H]2N=C(C)[C@H]12 | 14 |